Computed reactions, easiest found (electronic energies, gas phase; products apart; closed-shell steps only; ±0.6 kcal/mol)

product, barrier, reaction energy (kcal/mol)

**C=CC(O)c1cccs1**
OC1(c2cccs2)CC1	65.7	3.8
C=CC=O.c1ccsc1	80.2	11.2
OC1CCc2ccsc21	106.1	-16.3